Easiest reactions found, calculated (electronic energies, gas phase; products apart; closed-shell steps only)

O=C=C(S)Cc1ccncc1

| product | reaction energy (kcal/mol) | barrier (kcal/mol) | kind |
|---|---|---|---|
| O=CC(=S)Cc1ccncc1 | -3 ± 1 | 59 ± 2 | [1,3] hydrogen shift |
| O=C=C1C[C@H]2C=CN=C[C@H]2S1 | 20 ± 1 | 86 ± 2 |  |

* * *

O=C=C(CCl)CCCO

| product | reaction energy (kcal/mol) | barrier (kcal/mol) | kind |
|---|---|---|---|
| C=C(CCCO)C(=O)Cl | -13 ± 1 | 35 ± 1 | [1,3] shift of a group |
| O=C[C@]1(CCl)C[C@@H]1CO | 3 ± 1 | 60 ± 2 |  |
| C=CCC(=C=O)CCl.O | 13 ± 1 | 73 ± 1 | loss of water |
| C=O.CCC(=C=O)CCl | 18 ± 1 | 97 ± 1 | loss of formaldehyde |

* * *

O=C=CCc1ccncc1

| product | reaction energy (kcal/mol) | barrier (kcal/mol) | kind |
|---|---|---|---|
| O=C1CCc2ccncc21 | -26 ± 1 | 57 ± 1 |  |
| O=C/C=C/c1ccncc1 | -5 ± 1 | 66 ± 1 | [1,3] hydrogen shift |
| O=C=C/C=C1/C=CN=CC1 | 23 ± 1 | 99 ± 1 | hydrogen shift |
| [O-]/C=C/Cc1cc#[n+]cc1 | 67 ± 2 | 120 ± 1 | hydrogen shift |

* * *

O=C=C(CB(O)O)C1CCC1

| product | reaction energy (kcal/mol) | barrier (kcal/mol) | kind |
|---|---|---|---|
| O=C1OB(O)CC1C1CCC1 | -27 ± 1 | 45 ± 1 |  |
| O=C1CCCC=C1CB(O)O | -41 ± 1 | 64 ± 1 | [1,3] shift of a group |
| OB1CC(C2CCC2)O1.[C-]#[O+] | 10 ± 1 | 65 ± 1 | loss of carbon monoxide |
| C=C.C=CC(=C=O)CB(O)O | 17 ± 1 | 73 ± 2 | retro-[2+2] cycloaddition |
| CC/C=C/C(=C=O)CB(O)O | -8 ± 1 | 75 ± 2 |  |
| C=C(CC)C(=C=O)CB(O)O | -9 ± 1 | 82 ± 2 |  |